Isomers, calculated energies in eV (gas phase, no zero-point energy; best shapes found; machine-learned potential)

| isomer | energy |
|---|---|
| C=C=CC(=O)Cl | 0.00 |
| C=C1C=C(Cl)O1 | 1.02 ± 0.02 |
| C=C1O/C1=C\Cl | 1.69 ± 0.02 |

| isomer | energy |
|---|---|
| CCC(=N)C1(S)CC(=O)N=N1 | 0.00 |
| C/C=C(/N)C1(S)CC(=O)N=N1 | 0.18 ± 0.03 |
| C/C=C(/N)C1([S-])CC(=O)N=[NH+]1 | 0.94 ± 0.03 |
| C=C(O)/N=N\C(=S)/C(N)=C\C | 1.51 ± 0.03 |

| isomer | energy |
|---|---|
| N=CC1=NCNC1 | 0.00 |
| C=NCC1=NNC1 | 2.03 ± 0.02 |
| C1=C2CNCN2N1 | 2.29 ± 0.02 |

| isomer | energy |
|---|---|
| C/C(N)=C/CS | 0.00 |
| C[C@@H](N)[C@@H]1CS1 | 0.12 ± 0.02 |
| C=C(S)C(C)N | 0.20 ± 0.02 |
| CC(N)/C=C/S | 0.32 ± 0.02 |

| isomer | energy |
|---|---|
| CN1NC(=O)C=NS1 | 0.00 |
| C=NNC(=O)/C=N/S | 0.12 ± 0.09 |
| CN(/C=N\S)N=C=O | 0.58 ± 0.09 |
| CN1NC(=O)/C1=N\S | 0.61 ± 0.09 |
| CN1NC(=O)C1N=S | 1.55 ± 0.09 |

| isomer | energy |
|---|---|
| CC/C(=N\N)NC | 0.00 |
| CCC(N=N)NC | 0.47 ± 0.02 |
| CC/C(N[NH-])=[NH+]/C | 1.25 ± 0.02 |
| C/C=C(\[N-]N)[NH2+]C | 2.16 ± 0.02 |

| isomer | energy |
|---|---|
| CC[C@@]1(C)OC[C@H](N)O1 | 0.00 |
| CCC(C)(O)OCC=N | 0.47 ± 0.03 |
| CCC(C)(OC)OC=N | 0.65 ± 0.03 |

| isomer | energy |
|---|---|
| C#C[C@@](O)(SN)[C@@H](C=O)ON | 0.00 |
| C#CC(O)(SN)/C(=C/O)ON | 0.15 ± 0.03 |
| NO/C=C/OC=C=C(O)SN | 0.61 ± 0.03 |

| isomer | energy |
|---|---|
| C=C(N=C=C(C)C=O)OC | 0.00 |
| CC#C/N=C(\CC=O)OC | 0.20 ± 0.03 |
| CC=C=N/C(=C\C=O)OC | 0.24 ± 0.03 |
| COC1CC(=O)C(C)=C=N1 | 0.30 ± 0.03 |
| CO[C@@]12C[C@@H]1OC(C)=C=N2 | 1.92 ± 0.03 |

| isomer | energy |
|---|---|
| C=C=CC(=O)C=C | 0.00 |
| C#C/C=C(\O)C=C | 0.19 ± 0.01 |
| C#CC1CC=C1O | 0.91 ± 0.01 |
| C=C=CC(O)=C=C | 1.14 ± 0.02 |